Isomers, calculated energies in eV (gas phase, electronic energies; best shapes found; machine-learned potential)

CCC1(C)CCC(C)(C)SC1 < CC/C(C)=C/SC(C)(C)CC < CCC(C)(CS)CC=C(C)C < CCC(C)(C=S)CCC(C)C < C=C(C)CCC(C)(CC)CS
0.00, 0.81 ± 0.03, 0.87 ± 0.03, 0.92 ± 0.03, 0.99 ± 0.03

CCC1N=NC(C)(C)O1 < CC/C=N/NCC(C)=O < CC/C=N\NCC(C)=O < C=C(C)OC(CC)N=N
0.00, 0.43 ± 0.03, 0.45 ± 0.03, 1.20 ± 0.03

C=C1OC(C)(C)OC1N < C=C(C)OC(N)C(C)=O < C=C1OC[C@H](C)O[C@@H]1N < C=C1OC[C@H](C)O[C@H]1N
0.00, 0.33 ± 0.03, 0.50 ± 0.03, 0.61 ± 0.03

C=C(S)C(=C)Cl < SC1=C(Cl)CC1 < S=CC1(Cl)CC1
0.00, 0.15 ± 0.02, 0.26 ± 0.02

O=C(/C=C\O)COC(F)(F)F < O=C/C=C(\O)COC(F)(F)F < O=CC/C(O)=C/OC(F)(F)F
0.00, 0.04 ± 0.03, 0.61 ± 0.03

C[C@H](C=O)C[C@H](N)C#N < C[C@@H](O)[C@H](C#N)C[C]N < C[C@H]1ON=C2[C@@H](N)C[C@@H]21 < C=C[C@H]1C[C@H](N)/C1=N/O < C[C@H]1ONC2=C(N)C[C@@H]21 < [C-]#[N+]O[C@H](C)[C@H]1C[C@@H]1N
0.00, 1.42 ± 0.03, 2.44 ± 0.03, 2.51 ± 0.03, 2.96 ± 0.03, 3.66 ± 0.03

CC1CC=CC(=O)O1 < CC(O)CC=C=C=O < CC(=O)CCC#CO < CC1CC=C=C(O)O1
0.00, 2.08 ± 0.01, 2.14 ± 0.01, 2.50 ± 0.01

COC(=O)/C=C(\O)CCC#N < COC(=O)C/C(O)=C\CC#N < COC1(O)C=C(CCC#N)O1
0.00, 0.56 ± 0.03, 2.02 ± 0.03

COCCC(=O)COC < COC/C=C(/O)COC < COC/C=C(\CO)OC
0.00, 0.43 ± 0.02, 0.47 ± 0.02

O=C(CC1CC1)CC(F)(F)F < O/C(=C\C(F)(F)F)CC1CC1 < O[C@]1(CC(F)(F)F)C[C@@H]2C[C@@H]21
0.00, 0.31 ± 0.03, 0.65 ± 0.03